[R]CC#N with silane: computed barriers against R (gas phase, no zero-point energy; reactants and products apart; closed-shell steps only; lowest routes found)

R = oxiranyl: N#CCC1CO1.[SiH4] → N#C[C@H]([SiH3])[C@@H]1CO1.[H][H]

| R | barrier (kcal/mol) | reaction energy (kcal/mol) |
|---|---|---|
| methylsulfonyl | 71.4 ± 0.6 | 3.5 ± 0.6 |
| bromo | 72.3 ± 0.4 | 4.9 ± 0.3 |
| trifluoromethyl | 73.9 ± 0.6 | 6.3 ± 0.6 |
| silyl | 74.2 ± 0.4 | 3.8 ± 0.3 |
| methylthio | 76.6 ± 0.4 | 5.0 ± 0.4 |
| oxiranyl | 76.8 ± 0.5 | 6.2 ± 0.5 |
| propargyl | 77.2 ± 0.5 | 7.4 ± 0.5 |
| H | 78.6 ± 0.3 | 6.2 ± 0.3 |
| cyclobutyl | 78.6 ± 0.6 | 6.3 ± 0.6 |
| methyl | 78.6 ± 0.4 | 6.8 ± 0.3 |
| dimethylamino | 78.9 ± 0.5 | 8.3 ± 0.5 |